Easiest reactions found, calculated (electronic energies, gas phase; products apart; closed-shell steps only; ±4 kJ/mol)

**CC(=O)CC(N)C(=O)NCCN**

| product | barrier (kJ/mol) | reaction energy (kJ/mol) |
|---|---|---|
| CC1(O)CC(N)=C(NCCN)O1 | 227 | +105 |
| C[C@]1(O)C[C@H](N)/C(=N/CCN)O1 | 242 | +58 |
| C=CNC(=O)C(N)CC(C)=O.N | 303 | +55 |
| C=CN.CC(=O)CC(N)C(N)=O | 381 | +64 |

**COCCNC(=O)C(N)CCO**

| product | barrier (kJ/mol) | reaction energy (kJ/mol) |
|---|---|---|
| C=CNC(=O)C(N)CCO.CO | 309 | +49 |
| C=CC(N)C(=O)NCCOC.O | 316 | +63 |
| COCCN=C=O.NCCCO | 455 | +78 |

**C=CC(N)C(=O)NC**

| product | barrier (kJ/mol) | reaction energy (kJ/mol) |
|---|---|---|
| C=CCN.CN=C=O | 367 | +88 |

**CC(=O)NC(N)C(=O)NCC=O**

| product | barrier (kJ/mol) | reaction energy (kJ/mol) |
|---|---|---|
| CC(=N)O.N=CC(=O)NCC=O | 186 | +132 |
| C[C@]1(O)N[C@H](N)C(=O)N1CC=O | 205 | +48 |
| C=C(O)NC(N)C(=O)NCC=O | 288 | +115 |
| CC(N)=O.N=CC(=O)NCC=O | 298 | +87 |
| C=NC(=O)C(N)NC(C)=O.[C-]#[O+].[H][H] | 362 | +207 |
| C.NC(N=C=O)C(=O)NCC=O | 381 | +83 |

**CNC(=O)C(N)C1CC1**

| product | barrier (kJ/mol) | reaction energy (kJ/mol) |
|---|---|---|
| C/N=C(/O)C(N)C1CC1 | 203 | +72 |
| CN/C(O)=C(\N)C1CC1 | 303 | +105 |
| CN=C=O.NCC1CC1 | 380 | +93 |
| CNC=O.N=CC1CC1 | 447 | +101 |

**NCC(=O)NCCc1ccccc1**

| product | barrier (kJ/mol) | reaction energy (kJ/mol) |
|---|---|---|
| CN.O=C=NCCc1ccccc1 | 374 | +89 |